Loss of water, calculated barrier and reaction energy (electronic energies, gas phase; products apart; closed-shell steps only; from a machine-learned potential, ±3 kJ/mol)

(barrier, reaction energy; kJ/mol)
- CCC#CC(O)CCl → CC=C=C=CCCl.O: 299, +83
- CC1(C)CC[C@@](C)(O)[C@H]1CP → CC1=CCC(C)(C)C1CP.O: 279, +53
- CCCOC(O)(Cl)P(C)O → C=PC(O)(Cl)OCCC.O: 283, +177
- CC/C(C)=C/C(=N)O → CCC(C)=C=C=N.O: 353, +189
- OC#CC1=NOCC1(O)F → O.OC#Cc1nocc1F: 317, +32
- NB1CC(=O)CC=C1O → NB1C#CCC(=O)C1.O: 339, +227